Computed reactant, transition state and product (gas phase, electronic energies; ±0.4 kcal/mol)

CP/N=C(/C)N → C/P=N/C(C)=N.[H][H] (loss of hydrogen)

Reactant (Å):
C -1.936 1.072 1.710
P -0.133 0.984 1.404
N -0.167 0.482 -0.224
C 0.738 -0.256 -0.743
C 0.725 -0.545 -2.215
N 1.803 -0.804 -0.064
H -2.108 1.209 2.778
H -2.451 0.178 1.368
H -2.332 1.937 1.184
H 0.080 -0.256 2.085
H -0.148 -0.085 -2.662
H 1.626 -0.144 -2.683
H 0.702 -1.620 -2.399
H 1.753 -0.849 0.939
H 2.302 -1.556 -0.503

Transition state (Å), 52.8 kcal/mol above it:
C -1.840 1.085 1.720
P -0.074 0.987 1.253
N -0.206 0.492 -0.265
C 0.796 -0.252 -0.790
C 0.823 -0.410 -2.283
N 1.648 -0.834 0.012
H -1.941 1.369 2.765
H -2.348 0.144 1.531
H -2.296 1.857 1.097
H 0.287 -0.832 1.985
H -0.119 -0.083 -2.712
H 1.625 0.201 -2.696
H 1.014 -1.445 -2.560
H 0.847 -1.033 1.387
H 2.240 -1.503 -0.468

Product (Å), at 37.9 kcal/mol:
C -1.682 1.698 1.395
P -0.006 1.217 0.859
N -0.309 0.127 -0.237
C 0.762 -0.557 -0.826
C 0.794 -0.438 -2.324
N 1.557 -1.240 -0.098
H -1.721 1.685 2.485
H -2.430 1.029 0.979
H -1.877 2.724 1.076
H 0.213 -1.830 3.053
H -0.148 -0.788 -2.741
H 0.908 0.607 -2.609
H 1.615 -1.014 -2.742
H 0.543 -1.752 2.391
H 2.233 -1.720 -0.686

Changing bonds at start, saddle and product (Å; atoms numbered as listed): P2-H10 1.43, 1.99, 3.76; N6-H14 1.01, 1.60, 2.74; H10-H14 2.11, 0.84, 0.74